Computed reactions, easiest found (gas phase, electronic energies; reactants and products apart)

{
 "reactant": "[N-]=[N+]=NCCCCC1CC1",
 "reactions_kcal_mol": [
  {
   "product": "N#N.N=CCCCC1CC1",
   "barrier": 42.0,
   "reaction_energy": -51.5,
   "error": 2.1,
   "type": "loss of nitrogen"
  },
  {
   "product": "C1CC1CCC1CN1.N#N",
   "barrier": 43.3,
   "reaction_energy": -35.7,
   "error": 2.1,
   "type": "loss of nitrogen"
  },
  {
   "product": "C=CCCC1CC1.[N-]=[N+]=N",
   "barrier": 45.0,
   "reaction_energy": 18.8,
   "error": 0.7
  },
  {
   "product": "C1=NN=NC1.CCC1CC1",
   "barrier": 103.9,
   "reaction_energy": 13.9,
   "error": 0.7
  }
 ]
}
{
 "reactant": "N#CC1(N)NN1.O=CC(=O)CO",
 "reactions_kcal_mol": [
  {
   "product": "N#C[C@]1(N)NN1[C@H](O)C(=O)CO",
   "barrier": 32.1,
   "reaction_energy": -14.8,
   "error": 0.8,
   "type": "addition"
  },
  {
   "product": "N=C(OCC(=O)C=O)C1(N)NN1",
   "barrier": 55.6,
   "reaction_energy": -15.4,
   "error": 0.8,
   "type": "addition"
  }
 ]
}
{
 "reactant": "C/N=C/C(N)=O.C=P(C)(C)C",
 "reactions_kcal_mol": [
  {
   "product": "C/N=C/C1(N)CP(C)(C)(C)O1",
   "barrier": 6.3,
   "reaction_energy": -13.8,
   "error": 0.8,
   "type": "[2+2] cycloaddition"
  }
 ]
}